Reactions found by calculation (gas phase, no zero-point energy; ±0.03 eV)

N#CC[S:1]SC[N+:2](=O)[O-:3] → N#CC[S:1](SC[N:2]=O)=[O:3] ([1,4] shift of a group): broken N2–O3; formed S1–O3; activation energy 2.38 eV; energy change 0.47 eV

N#CCSS[CH2:1][N+](=O)[O-:2] → N#CCSS/[CH:1]=[N+](\[O-])[OH:2] ([1,3] hydrogen shift): broken C1–H3; formed O2–H3; activation energy 2.69 eV; energy change 0.45 eV

N#CCSS[CH2:1][N+](=O)[O-:2] → N#CCSS/[CH:1]=[N+](/[O-])[OH:2] ([1,3] hydrogen shift): broken C1–H3; formed O2–H3; activation energy 2.73 eV; energy change 0.58 eV